Loss of methanol: 6 computed examples (gas phase, electronic energies; closed-shell steps only)

barrier in eV
CCCC(=C=C=O)OC>>CCC=C=C=C=O.CO  3.43 ± 0.02
COC(N)N(C)CN>>CN(C=N)CN.CO  1.81 ± 0.02
CO[C@H](N)S[C@@H](C)O>>CC(O)SC=N.CO  2.61 ± 0.02
CCC1(OC)CC=C1O>>C/C=C1/CC=C1O.CO  3.11 ± 0.02
COCC(/C=C(/C)N)=C\O>>C=C(C=O)/C=C(/C)N.CO  1.40 ± 0.03
C=C=C(C)C(NC)N(C)OC>>C=C=C(C)C(N=C)NC.CO  2.72 ± 0.03